Isomers, calculated energies in kJ/mol (gas phase, electronic energies; best shapes found; ±2 kJ/mol)

N=C1S[C@@H]2C[C@H]12  0
NC(=S)C1=CC1  62
NC#CCC=S  75
NC1=C2CC2S1  179

CCP(C)(N)=O  0
CP(C)(=O)CN  73
C=P(C)(O)CN  226
CP(C)(O)=CN  236
CP1(C)(O)CN1  253

CC1CN=CC1=N  0
C[C@@H]1C[C@]1(N)C#N  29
N[C@@]12C=NC[C@@H]1C2  59
CC1CN=C=C1N  244

CCC1=C[C@@H]2CS[C@H]1C2  0
C/C=C(/C=C/C=S)CC  75
C=C/C=C(\CC)C(C)=S  85
CCC1=C=CCSC1C  173

C[C@@H]1C(=S)[Si@]2(C)S[C@H]12  0
C=[Si]1SCC(C)C1=S  18
C/C=C\S[Si](C)=C=S  94
C=[Si]1S[C@@H]1[C@H](C)C=S  142

CC1C(=O)CCC(=O)C1=S  0
C/C=C1\CC=C(O)C(=S)O1  51
C/C=C1\CCC(=O)C(=S)O1  61
CC#CCCC(=O)C(=O)S  105
C=C1OC(C)C(=C)OC1=S  115
CC=C=CCC(=O)C(=O)S  116